Calculated reaction energies (gas phase, electronic energies; products apart; ±0.7 kcal/mol)

Reactions of CC/C=C(\OC)C(Cl)CO
→ C/C=C/C(=C\CO)OC.Cl: reaction energy 13 kcal/mol  (loss of hydrogen chloride)
→ CC/C=C(/C=C/O)OC.Cl: reaction energy 13 kcal/mol  (loss of hydrogen chloride)
→ CC[C@H]1OC[C@H](Cl)[C@@H]1OC: reaction energy -7 kcal/mol
→ CC[C@H]1OC[C@@H](Cl)[C@@H]1OC: reaction energy -9 kcal/mol
→ C=O.CCC1C=C1OC.Cl: reaction energy 70 kcal/mol